Calculated reactions, lowest barriers found (gas phase, no zero-point energy; products apart; closed-shell steps only)

{"reactant": "OCC1(CCl)CN1", "reactions_kcal_mol": [{"product": "[CH2-]/[NH+]=C(/CO)CCl", "barrier": 51.2, "reaction_energy": 19.1, "error": 0.5, "type": "ring opening"}, {"product": "OCC1(Cl)CNC1", "barrier": 62.9, "reaction_energy": -0.4, "error": 0.5}, {"product": "C/N=C(/CO)CCl", "barrier": 66.8, "reaction_energy": -8.4, "error": 0.5}, {"product": "C=NC(CO)CCl", "barrier": 78.0, "reaction_energy": -6.6, "error": 0.5}, {"product": "C=O.ClCC1CN1", "barrier": 86.6, "reaction_energy": 23.4, "error": 0.5, "type": "loss of formaldehyde"}, {"product": "OC1(CCl)CNC1", "barrier": 86.7, "reaction_energy": -3.1, "error": 0.5}, {"product": "CCl.OCC1=NC1", "barrier": 107.3, "reaction_energy": 33.3, "error": 0.5, "type": "loss of chloromethane"}]}


{"reactant": "C=C(C)C(C)(F)CC", "reactions_kcal_mol": [{"product": "C=C(C)/C(C)=C\\C.F", "barrier": 58.1, "reaction_energy": 15.5, "error": 0.6, "type": "loss of hydrogen fluoride"}, {"product": "C=C(C)C(=C)CC.F", "barrier": 58.1, "reaction_energy": 14.7, "error": 0.6, "type": "loss of hydrogen fluoride"}, {"product": "C=C.CC(C)=C(C)F", "barrier": 61.1, "reaction_energy": 27.1, "error": 0.6, "type": "loss of ethylene"}, {"product": "CCC1(F)CC1(C)C", "barrier": 82.1, "reaction_energy": 9.9, "error": 2.1}, {"product": "C=C(F)CC.C=CC", "barrier": 116.5, "reaction_energy": 27.6, "error": 0.6, "type": "loss of propene"}]}


{"reactant": "CC/N=C(\\Cl)C(C)(F)F", "reactions_kcal_mol": [{"product": "C=C(F)/C(Cl)=N/CC.F", "barrier": 67.7, "reaction_energy": 21.8, "error": 0.6, "type": "loss of hydrogen fluoride"}, {"product": "C=C.CC(F)(F)C(=N)Cl", "barrier": 74.8, "reaction_energy": 23.7, "error": 0.6, "type": "loss of ethylene"}, {"product": "CC(F)(F)C#N.CCCl", "barrier": 82.2, "reaction_energy": 11.7, "error": 0.6}, {"product": "C/C=N/C(Cl)=C(\\C)F.F", "barrier": 88.6, "reaction_energy": 18.3, "error": 0.7, "type": "loss of hydrogen fluoride"}, {"product": "CC(F)(F)C1=NCC1.Cl", "barrier": 91.8, "reaction_energy": 24.5, "error": 0.6, "type": "loss of hydrogen chloride"}, {"product": "CC(F)(F)Cl.[C-]#[N+]CC", "barrier": 95.1, "reaction_energy": 24.6, "error": 0.7}, {"product": "CC/N=C(/C)C(F)(F)Cl", "barrier": 103.4, "reaction_energy": 10.1, "error": 0.7}]}


{"reactant": "CC[C@H]1C=CC[C@@H](C)[C@@H]1C", "reactions_kcal_mol": [{"product": "C.C=C1C=CC[C@@H](C)[C@@H]1C", "barrier": 95.2, "reaction_energy": 14.3, "error": 2.0, "type": "loss of methane"}, {"product": "CC[C@H]1C[C@@H]2C[C@H]1[C@H](C)C2", "barrier": 115.3, "reaction_energy": -2.7, "error": 0.5}]}


{"reactant": "C=C(C)/C=C1\\[C@H](O)[C@H]1CC", "reactions_kcal_mol": [{"product": "C=C(C)/C=C(\\C=O)CCC", "barrier": 69.6, "reaction_energy": -27.7, "error": 0.4}]}


{"reactant": "CCC(/C=C/O)N=O", "reactions_kcal_mol": [{"product": "CCC(/C=C/O)=[NH+]/[O-]", "barrier": 41.1, "reaction_energy": -12.8, "error": 0.6, "type": "[1,2] hydrogen shift"}, {"product": "C=C.O/C=C/C=N/O", "barrier": 47.1, "reaction_energy": 8.1, "error": 0.6, "type": "loss of ethylene"}, {"product": "CC[C@H]1[C@H](C=O)N1O", "barrier": 49.1, "reaction_energy": -0.9, "error": 0.6}, {"product": "CCC1=NOC(O)C1", "barrier": 53.8, "reaction_energy": -34.8, "error": 0.6}, {"product": "CCC(CC=O)N=O", "barrier": 60.3, "reaction_energy": -7.9, "error": 0.6, "type": "[1,3] hydrogen shift"}, {"product": "CCC(/C=C/O)=N\\O", "barrier": 62.6, "reaction_energy": -17.6, "error": 0.6, "type": "[1,3] hydrogen shift"}, {"product": "CCC(/C=C\\[O-])[NH+]=O", "barrier": 62.7, "reaction_energy": 17.4, "error": 0.6, "type": "[1,5] hydrogen shift"}]}